[R]N1CCN=N1: computed barriers against R (electronic energies, gas phase; closed-shell steps only; lowest routes found; ±0.5 kcal/mol)

R = mercapto: SN1CCN=N1 → [N-]=[N+]=CCNS

barrier, reaction energy (kcal/mol)
- mercapto  64  6
- chloromethyl  65  7
- fluoromethyl  65  8
- vinyl  66  10
- dihydroxyboryl  67  10